Calculated barriers (gas phase, electronic energies)

reaction, barrier (kcal/mol)
N#CCC(C=O)SCO>>N#CC[C@H]1SCO[C@H]1O,39.0 ± 0.7
N#CCC(C=O)SCO>>N#CC/C=C/O.OC=S,49.7 ± 0.7
N#CCC(C=O)SCO>>C=O.N#CCC(S)C=O,57.4 ± 0.6
N#CCC(C=O)SCO>>N#CC[C@H]1SCO[C@@H]1O,59.6 ± 0.7
N#CCC(C=O)SCO>>N#CC/C(=C/O)SCO,71.3 ± 0.7
N#CCC(C=O)SCO>>C=C=N.O=C=CSCO,88.8 ± 0.6
N#CCC(C=O)SCO>>N=C1C[C@H](C=O)S[C@@H]1O,92.8 ± 0.7
N#CCC(C=O)SCO>>N=C=CC(C=O)SCO,93.8 ± 0.6
C=C(C)C1NC1=S>>CC1=CC(=N)SC1,20.7 ± 0.5
C=C(C)C1NC1=S>>C=C(C)C1SC1=N,24.5 ± 2.1
C=C(C)C1NC1=S>>C=C(C)C1N=C1S,55.9 ± 0.5
C=C(C)C1NC1=S>>C=C(C)C(=N)C=S,61.0 ± 0.5
CB(N)C(C)Br>>CC1[NH2+][B-]1(C)Br,49.2 ± 0.5
CB(N)C(C)Br>>Br.C=CB(C)N,50.6 ± 0.4
CB(N)C(C)Br>>CC(C)B(N)Br,51.8 ± 0.5
CB(N)C(C)Br>>CB(N)CCBr,66.2 ± 0.4
CB(N)C(C)Br>>C.CC(Br)B=N,82.5 ± 0.4
CB(N)C(C)Br>>CB=N.CCBr,86.4 ± 0.4